OCCCS with 6 partners: lowest calculated barriers found (gas phase, electronic energies; relative to separate molecules)

| partner | products | barrier (kcal/mol) | reaction energy (kcal/mol) |
|---|---|---|---|
| formonitrile oxide | OCCCS/C=N\O | 17.0 ± 0.6 | -34.0 ± 0.6 |
| hydroxyborane | OCCCS[BH2-][OH2+] | 19.1 ± 0.5 | +4.9 ± 0.5 |
| phosphaethene | CPOCCCS | 27.9 ± 0.5 | -35.4 ± 0.5 |
| methyl vinyl ether | COC(C)SCCCO | 39.5 ± 0.7 | -21.6 ± 0.6 |
| vinyl alcohol | CC(O)SCCCO | 44.1 ± 0.6 | -22.4 ± 0.6 |
| cyclopentadiene | OCC[C@H](S)[C@H]1C=CCC1 | 49.5 ± 2.1 | -20.2 ± 0.7 |